Addition, calculated (electronic energies, gas phase; relative to separate molecules; closed-shell steps only)

barrier, reaction energy in kcal/mol
NC/N=C(/S)Cl.S=C=C1NCS1>>NCN(C(=S)Cl)C1(C=S)NCS1  14.6 ± 2.2  -36.1 ± 0.9
N=CON.OC/N=C\F>>NOCNC(F)/N=C/O  36.2 ± 0.7  -22.6 ± 0.6
C/C(=C/O)CS.CC(Cl)CCP>>C[C@H](Cl)CCP[C@@](C)(CO)CS  49.0 ± 2.2  -19.6 ± 0.8
CC1(O)O[SiH2]1.SC1=CCSC1>>C[C@]1(O[C@H]2CSC[C@@H]2S)O[SiH2]1  52.6 ± 0.8  -14.6 ± 0.8
C1=C2NOC2=CC1.CC1=NOC1O>>C[C@H]1[C@@H](O)ON1[C@@H]1CC=C2ON=C21  34.4 ± 0.9  -19.1 ± 0.9
C=CC(N)(Cl)Cl.O=C(O)CCF>>C=CC(Cl)(Cl)NC(O)(O)CCF  49.5 ± 0.8  6.4 ± 0.8
C=C=N/C=C\N.COC1CON1>>C=C(/N=C/CN)[C@H]1ON[C@@H]1OC  84.2 ± 0.8  -29.1 ± 0.8
C#CC1C=C1.C/C(N)=C/CO>>C#C[C@H]1C[C@H]1[C@@H](CO)C(C)=N  19.4 ± 0.8  -52.5 ± 0.8